Computed reactions, easiest found (gas phase, no zero-point energy; products apart; closed-shell steps only)

C#C[C@@H](C)[C@@H](C)[C@H](F)Cl

| product | barrier (kcal/mol) | reaction energy (kcal/mol) | kind |
|---|---|---|---|
| C=C=CC.C=CC(F)Cl | 58.6 ± 0.6 | 25.7 ± 0.7 |  |
| C#CC(C)/C(C)=C/F.Cl | 59.0 ± 0.6 | 18.3 ± 0.6 | loss of hydrogen chloride |
| C/C=C(\F)Cl.C=C=CC | 67.8 ± 0.6 | 25.1 ± 0.6 |  |
| C#CC(C)/C(C)=C\Cl.F | 68.2 ± 0.6 | 12.4 ± 0.6 | loss of hydrogen fluoride |

CCB/C=C1/OC1(C)O

| product | barrier (kcal/mol) | reaction energy (kcal/mol) | kind |
|---|---|---|---|
| CCB/C=C(/O)C(C)=O | 10.9 ± 0.7 | -25.3 ± 0.6 |  |

CB[C@@]1(C)C[C@H](F)CN1

| product | barrier (kcal/mol) | reaction energy (kcal/mol) | kind |
|---|---|---|---|
| C[BH2-]CC1=[NH+]CC(F)C1 | 31.9 ± 0.6 | 11.1 ± 0.6 |  |
| C=NC(C)(BC)CCF | 87.1 ± 2.1 | 13.2 ± 0.6 |  |

O=CC1=CN(O)C1Br

| product | barrier (kcal/mol) | reaction energy (kcal/mol) | kind |
|---|---|---|---|
| O=CC(=C\Br)/C=N/O | 14.9 ± 0.6 | -19.1 ± 0.6 | ring opening |
| O=CC(/C=N/O)=C/Br | 21.1 ± 0.6 | -22.9 ± 0.6 | ring opening |
| O=C[C@@]1(O)C=N[C@H]1Br | 51.3 ± 2.1 | -37.4 ± 0.6 | [1,3] shift of a group |
| O=C[C@@]12[C@H](Br)N1[C@@H]2O | 56.6 ± 2.1 | -11.8 ± 0.6 |  |
| O/C=C1/[C@@H](Br)N2O[C@@H]12 | 69.5 ± 0.6 | 15.1 ± 0.6 |  |
| O=[N+]1C/C(=C/[O-])C1Br | 74.7 ± 2.1 | 26.9 ± 0.6 | [1,3] hydrogen shift |